Isomers, calculated energies in kcal/mol (gas phase, electronic energies; best shapes found; ±0.7 kcal/mol)

CC(N=O)N(C)C=S < CN1[C@H](N=O)C[C@H]1S < C[NH+]1C([S-])CC1N=O
0, 18, 38

---

CS(=O)/N=C\C=C/C(N)=O < CS(=O)/N=C\C=C/C(=N)O < CS(=O)N=C=C/C=C(/N)O < CS1=NC2C=CC(N)(O2)O1
0, 12, 26, 32

---

C=C(C#N)/C(F)=N\OC=O < C=N/C(OC=O)=C1N=C/1F < C=N[C]C1C(=O)ON=C1F < C=NC#C/C(F)=N\OC=O < O=CON1CN=C=C=C1F < C=NC1=C=C(F)N2OC2O1
0, 28, 29, 38, 69, 75

---

CC(C)/C=C/C1=NCCC1 < C=CC/N=C/C=C/C(C)C < C=CCNC=C=CC(C)C
0, 24, 45

---

CC(=O)CN(C)C(C)(C)C < C=C(O)CN(C)C(C)(C)C < [CH]N(CC(C)O)C(C)(C)C
0, 9, 38

---

C1=CN=CCC1 < C=C/C=N/C=C < C=C=N/C=C/C < C=CC1CC=N1 < C=C=CNC=C < C=C[C]/N=C\C
0, 16, 24, 28, 36, 46

---

CC(C)(C)CC1C=NC(=O)O1 < CC(C)(C)/C=C/C=N\C(=O)O < CC(C)(C)[C@H]1[C@H]2N=C(O)O[C@H]21 < CC(C)(C)C=C=CN=C(O)O
0, 6, 28, 32

---

CC/C=C1/SCC(C)S1 < CCC#CSC(C)CS < CC[C@H]1[C]S[C@H](C)CS1 < CC[C@H]1[C]S[C@@H](C)CS1
0, 33, 45, 46

---

CCCC#CC(Cl)C=C=N < CCC/C=C1/C(=C=N)C1Cl < CCCC#CC(Cl)C#CN < CCCC#C/C(Cl)=C\[C]N
0, 11, 14, 21

---

N=C/C=C/F < N=C=CCF < FC1C=CN1 < FCC1C=N1 < N/C=C\[C]F
0, 8, 18, 27, 41